Loss of ethylene: 12 computed examples (gas phase, no zero-point energy; products apart, ions in contact; closed-shell steps only; ±0.6 kcal/mol)

(barrier, reaction energy; kcal/mol)
CCC(C)(CC)C(=S)C(C)=S | C=C.CC/C(C)=C(/S)C(C)=S | 47.9 | 25.8
CC#C/C=C(\[O-])CCN | C=C.CC#C/C=C(/N)[O-] | 92.2 | 14.7
CCCC(SC=S)=C(C)C | C=C.C=C(SC=S)C(C)C | 62.7 | 30.3
C=C=CC(N)(CC)C(C)C | C=C.C=C/C=C(\N)C(C)C | 57.4 | 6.7
C=CCC1=C(O)C(C)CC1 | C=C.C=C1CCC(C)C1=O | 54.5 | 14.3
CCOC(C)CCCl | C=C.CC(O)CCCl | 69.7 | 17.8
CCN(CC)CC(O)Cl | C=C.CCNCC(O)Cl | 74.2 | 19.2
CCC(=C=CO)C(C)N | C=C.CC(N)C#CCO | 62.5 | 29.6
CBO/C(=N\C)NCC | C=C.CBOC(=N)NC | 55.1 | 20.3
C=CC(CC)(C[SiH3])N=C | C=C.C=N/C(=C/C)C[SiH3] | 56.4 | 20.5
CC(O)CCCl | C=C.CC(O)Cl | 69.4 | 24.1
CCC(F)(CC)C(C)=O | C=C.CC/C(F)=C(/C)O | 66.6 | 43.5